Substituent effects on [R]COC(=O)OC with methanol (addition), calculated (electronic energies, gas phase; relative to separate molecules; closed-shell steps only; lowest routes found; ±0.5 kcal/mol)

R = chloro: CO.COC(=O)OCCl → COC(O)(CO)OCCl

barrier, kcal/mol
CO.COC(=O)OC → COC(O)(CO)OC: 82
CO.COC(=O)OCCl → COC(O)(CO)OCCl: 83
CO.COCCOC(=O)OC → COCCOC(O)(CO)OC: 84
CO.COC(=O)OCP(C)C → COC(O)(CO)OCP(C)C: 84
CO.COC(=O)OCOC(C)=O → COC(O)(CO)OCOC(C)=O: 84
CO.COC(=O)OCC(C)C → COC(O)(CO)OCC(C)C: 84